Computed reactions, easiest found (gas phase, electronic energies; products apart, ions in contact; machine-learned potential)

Start: O=C([O-])CC(=O)c1ccc(F)cc1
→ C=C([O-])c1ccc(F)cc1.O=C=O: activation energy 15.6 ± 0.9 kcal/mol, ΔE = 14.6 ± 0.9 kcal/mol  (dissociation)
→ C=C([O-])OC(=O)c1ccc(F)cc1: activation energy 35.5 ± 0.9 kcal/mol, ΔE = 21.2 ± 0.9 kcal/mol  ([1,3] shift of a group)
→ O=C(/C=C(\[O-])O)c1ccc(F)cc1: activation energy 40.2 ± 0.9 kcal/mol, ΔE = 4.7 ± 0.9 kcal/mol  ([1,3] hydrogen shift)
→ O=C(/C=C(/[O-])O)c1ccc(F)cc1: activation energy 42.1 ± 0.9 kcal/mol, ΔE = -8.1 ± 0.9 kcal/mol  ([1,3] hydrogen shift)
→ O=C1C=C([O-])OC12C=CC(F)=CC2: activation energy 77.4 ± 0.9 kcal/mol, ΔE = 20.0 ± 0.9 kcal/mol

---

Start: COC(=O)[C@H](O)[C@@H](O)CC(C)=O
→ C=C(C)O.COC(=O)C(O)C=O: activation energy 42.2 ± 0.5 kcal/mol, ΔE = 31.4 ± 0.5 kcal/mol
→ COC(=O)C(O)/C=C/C(C)=O.O: activation energy 64.4 ± 0.5 kcal/mol, ΔE = 15.9 ± 0.5 kcal/mol  (loss of water)
→ COC(=O)[C@H](OC(C)=O)[C@H](C)O: activation energy 87.7 ± 0.5 kcal/mol, ΔE = -8.0 ± 0.5 kcal/mol

---

Start: C#C/N=C(/C)CP
→ C=C=NC1(C)CP1: activation energy 39.6 ± 0.5 kcal/mol, ΔE = -7.4 ± 0.5 kcal/mol
→ C=C(C)N=C=CP: activation energy 48.6 ± 0.5 kcal/mol, ΔE = -8.3 ± 0.5 kcal/mol  ([1,5] shift of a group)
→ C=C=N/C(C)=C/P: activation energy 50.0 ± 0.5 kcal/mol, ΔE = -6.2 ± 0.5 kcal/mol  ([1,5] hydrogen shift)
→ C=C=N/C(C)=C\P: activation energy 51.3 ± 0.6 kcal/mol, ΔE = -7.3 ± 0.5 kcal/mol  ([1,5] hydrogen shift)

---

Start: O=C(O)CB/C(Cl)=N/CO
→ C=O.N=C(Cl)BCC(=O)O: activation energy 50.4 ± 0.7 kcal/mol, ΔE = 17.8 ± 0.7 kcal/mol  (loss of formaldehyde)
→ O.O=C=CB/C(Cl)=N/CO: activation energy 62.1 ± 0.7 kcal/mol, ΔE = 18.2 ± 0.7 kcal/mol  (loss of water)
→ CB/C(Cl)=N/CO.O=C=O: activation energy 68.7 ± 0.7 kcal/mol, ΔE = -5.9 ± 0.7 kcal/mol  (loss of carbon dioxide)

---

Start: C[SiH](C)C=C=O
→ C[Si](C)=CC=O: activation energy 46.7 ± 0.4 kcal/mol, ΔE = 21.5 ± 0.4 kcal/mol  ([1,3] hydrogen shift)
→ C#CO[SiH](C)C: activation energy 53.6 ± 0.5 kcal/mol, ΔE = 15.7 ± 0.4 kcal/mol  ([1,3] shift of a group)
→ C[Si](C)=C=C=O.[H][H]: activation energy 71.0 ± 0.5 kcal/mol, ΔE = 50.4 ± 0.5 kcal/mol  (loss of hydrogen)
→ C=C=O.C=[SiH]C: activation energy 78.7 ± 0.4 kcal/mol, ΔE = 62.2 ± 0.4 kcal/mol  (loss of ketene)
→ C=[Si](C)C=C=O.[H][H]: activation energy 87.6 ± 0.5 kcal/mol, ΔE = 56.5 ± 0.5 kcal/mol  (loss of hydrogen)
→ C[SiH](C)C#CO: activation energy 90.2 ± 0.4 kcal/mol, ΔE = 30.8 ± 0.4 kcal/mol

---

Start: CC(=O)[C@H](O)[C@@H](O)Cc1ccco1
→ C/C(O)=C/O.O=CCc1ccco1: activation energy 39.3 ± 0.5 kcal/mol, ΔE = 29.8 ± 0.5 kcal/mol
→ C=C1CC=CO1.CC(=O)C(O)C=O: activation energy 52.2 ± 0.6 kcal/mol, ΔE = 35.6 ± 0.5 kcal/mol
→ CC(=O)[C@H](O)[C@@H]1C[C@@]2(CC=CO2)O1: activation energy 65.7 ± 0.6 kcal/mol, ΔE = 19.7 ± 0.5 kcal/mol
→ CC(=O)[C@H](O)[C@@H]1C[C@H]2OC=C[C@@H]2O1: activation energy 78.5 ± 0.5 kcal/mol, ΔE = 31.4 ± 0.5 kcal/mol
→ CC(=O)[C@@H]1O[C@]2(CC=CO2)C[C@@H]1O: activation energy 80.7 ± 0.5 kcal/mol, ΔE = 6.2 ± 0.5 kcal/mol